Calculated reaction energies (gas phase, electronic energies; relative to separate molecules; ±0.9 kcal/mol)

COCC(=O)Cl.Nc1ccccc1
- COCC(=O)[C@H]1C=CC=C[C@@]1(N)Cl: reaction energy +16 kcal/mol
- COC[C@]1(Cl)O[C@@H]2C=C[C@@]1(N)C=C2: reaction energy +31 kcal/mol